Computed reactant, transition state and product (electronic energies, gas phase; machine-learned potential, ±0.02 eV)

C=C[NH+]1[BH2-]C1OC → C=C[N+]1=C[BH2-]1.CO (loss of methanol)

Start (Å)
B 1.19 -0.67 1.31
C 0.30 0.47 0.76
N 0.02 -0.93 0.17
C 0.21 -1.21 -1.20
C 1.26 -0.80 -1.91
O -0.77 0.97 1.46
C -1.73 1.59 0.62
H 0.89 -1.18 2.34
H 2.28 -0.80 0.84
H 0.63 1.11 -0.06
H -0.83 -1.30 0.56
H -0.58 -1.79 -1.65
H 2.07 -0.24 -1.47
H 1.32 -1.04 -2.96
H -1.29 2.43 0.08
H -2.53 1.96 1.26
H -2.14 0.88 -0.10

Saddle point (Å), 2.07 eV above the start
B 1.22 -0.90 1.34
C 0.53 0.34 0.67
N 0.06 -0.96 0.21
C 0.22 -1.40 -1.11
C 0.81 -0.74 -2.11
O -0.78 0.73 1.34
C -1.55 1.67 0.56
H 0.87 -1.24 2.43
H 2.30 -1.17 0.91
H 0.84 1.11 -0.02
H -1.01 -0.31 0.98
H -0.18 -2.39 -1.27
H 1.26 0.24 -1.97
H 0.88 -1.19 -3.08
H -1.04 2.62 0.59
H -2.53 1.75 1.02
H -1.63 1.31 -0.47

Product (Å), +0.99 eV from the start
B 1.10 -1.18 1.31
C 1.39 0.15 0.49
N 0.88 -0.77 -0.24
C 0.51 -0.90 -1.58
C 0.91 -0.05 -2.53
O -0.88 1.43 1.55
C -2.00 0.90 0.87
H 0.10 -1.23 1.97
H 1.99 -1.94 1.52
H 1.66 1.16 0.23
H -0.51 0.73 2.08
H -0.12 -1.75 -1.78
H 1.56 0.78 -2.31
H 0.59 -0.20 -3.55
H -2.38 1.69 0.22
H -2.78 0.60 1.56
H -1.73 0.05 0.24

Bond lengths, start to saddle to product (Å; atoms in order): C2–O6 1.37, 1.53, 2.81; N3–H11 1.01, 1.47, 3.09; O6–H11 2.44, 1.12, 0.96